Calculated reactions, lowest barriers found (gas phase, no zero-point energy; reactants and products apart; closed-shell steps only)

Reactions of C=CCO.CO
* COC(C)CO, barrier 209 ± 1 kJ/mol   ΔE -90 ± 1 kJ/mol
* COCCCO, barrier 223 ± 1 kJ/mol   ΔE -74 ± 1 kJ/mol
* CC(CO)CO, barrier 250 ± 8 kJ/mol   ΔE -124 ± 1 kJ/mol
* OCCCCO, barrier 257 ± 1 kJ/mol   ΔE -119 ± 1 kJ/mol

Reactions of CO.OCCCO
* COCCCO.O, barrier 322 ± 1 kJ/mol   ΔE -16 ± 1 kJ/mol
* CC(O)CCO.O, barrier 407 ± 8 kJ/mol   ΔE -75 ± 1 kJ/mol